Isomers, calculated energies in kJ/mol (gas phase, no zero-point energy; best shapes found; machine-learned potential)

C=C[C@H](C)/N=C(\O)[C@H](C)Br  0
C/C=C/CC(C)/C(O)=N/Br  38 ± 3
C=CC(C)N(Br)C(=O)CC  54 ± 3
C=CC(C)N(Br)/C(O)=C\C  143 ± 3

C#C[C@H]([SiH3])[C@@H](C)C(=N)CC  0
C=C1[SiH2][C@@H]1[C@@H](C)C(=N)CC  17 ± 3
C#C[C@H]([SiH3])[C@@H](C)/C(N)=C\C  17 ± 3
C/C=C(/CC)NC=C=C[SiH3]  20 ± 3

CC/C(=N/C)C(C)=C=O  0
C=NC(=C=COC)CC  149 ± 3
CCC1=C=C(OC)CN1  150 ± 3
CC/C(C#COC)=N/C  164 ± 3
CCC(=C=C1CO1)NC  201 ± 3

CC1=CCC2=C1C=CC2  0
C#CC1=C(C)CC=C1C  89 ± 2
C#CC1C(=C)CC=C1C  139 ± 2
C=C1C=C[C@]2(C)C(=C)[C@H]12  141 ± 2
C#C[C@]12C[C@H]1CC=C2C  153 ± 2

CS(=O)(=O)CC(N)O  0
CS(=O)(O)=CC(N)O  196 ± 2
C=S(=O)(O)CC(N)O  200 ± 2
CS1(=O)(O)CC(O)N1  226 ± 2

O=C=N/C(Cl)=C/S  0
O=C(Cl)N=C=CS  93 ± 2
O/C(Cl)=N\C#CS  156 ± 2
O=C(Cl)C1=NC1S  158 ± 2
O=C(Cl)[NH+]=C=C[S-]  181 ± 2
O/C(Cl)=N\C1=CS1  199 ± 2

CC(N)CC#CC(O)(O)C=O  0
C[C@H](N)C/C=C1/O[C@]1(O)C=O  21 ± 3
C[C@H](N)C=C=C1[C@H](O)C1(O)O  114 ± 3

CC1NC=NC(=O)N1C  0
CC1N=CN=C([O-])[NH+]1C  79 ± 3
C=NC(C)NCN=C=O  97 ± 3
C/C=N/C=N\C(O)=N\C  127 ± 3
C\C=N/C=N\C(O)=N\C  137 ± 3

COP(=O)(OC)OCN=O  0
COP(OC)OCON=O  201 ± 3
COP(OC)OC[N+](=O)[O-]  206 ± 3
COP(OC)O/C=[N+](\[O-])O  266 ± 3

CC(=O)NC(O)(CO)C(N)=O  0
CC(=O)OCC(N)(O)C(N)=O  11 ± 3
CC(=O)OC(N)(CO)C(N)=O  27 ± 3
C[C@]1(O)N[C@@](O)(C(N)=O)CO1  45 ± 3
C[C@]1(O)OC[C@](N)(C(N)=O)O1  48 ± 3
CC(=O)OCC(N)(O)C(=N)O  71 ± 3
C=C(O)OCC(N)(O)C(N)=O  125 ± 3